Lowest calculated barriers found (electronic energies, gas phase; relative to separate molecules; ±4 kJ/mol)

reaction, barrier, reaction energy (kJ/mol)
FC(=S)C1=CN1.O=C(CS)CCl>>O[C@@](CS)(CCl)[C@]1(C(F)=S)C=N1  27  -196